Calculated reactions, lowest barriers found (electronic energies, gas phase; products apart; from a machine-learned potential, ±0.6 kcal/mol)

**CCONC(=S)CC**

| product | barrier (kcal/mol) | reaction energy (kcal/mol) |
|---|---|---|
| CCO/N=C(/S)CC | 31 | 0 |
| CC=O.CCC(=N)S | 39 | -21 |